Computed activation energies (gas phase, electronic energies; relative to separate molecules; closed-shell steps only; machine-learned potential, ±3 kJ/mol)

C/C=C(Br)/C(=N/S)SCC
- C/C=C(\Br)C#[N+][S-].CCS: Ea = 151 kJ/mol
- CC=S.CCC(Br)=C=NS: Ea = 223 kJ/mol
- C/C=C(\Br)C(=S)NS.C=C: Ea = 225 kJ/mol  (loss of ethylene)
- C=C/C(Br)=C(\NS)SCC: Ea = 292 kJ/mol  ([1,5] hydrogen shift)

---

C/C(F)=C(\O)P.C1=C2CCCC12
- C=C(F)[C@@](O)(P)[C@]12CCC[C@H]1C2: Ea = 65 kJ/mol  (addition)

---

C=C(ON)/C(F)=N/CCO
- C=C(ON)C1=NCCO1.F: Ea = 183 kJ/mol  (loss of hydrogen fluoride)
- C=C1ONC1(F)NCCO: Ea = 244 kJ/mol
- C=C(ON)C(=N)F.C=CO: Ea = 322 kJ/mol